Computed reactions and their energies (electronic energies, gas phase; products apart; ±3 kJ/mol)

From C=C(CO/C=C/Br)C(=O)OC

| product | reaction energy (kJ/mol) | kind |
|---|---|---|
| C=C(CC(Br)C=O)C(=O)OC | -86 | [3,3] sigmatropic shift |
| C=C([CH-]/[O+]=C\CBr)C(=O)OC | +135 | [1,4] hydrogen shift |

From C=COCC(=C)S(C)=O

| product | reaction energy (kJ/mol) | kind |
|---|---|---|
| C=C(CCC=O)S(C)=O | -77 | [3,3] sigmatropic shift |
| C=COCC(=C)[S+]([CH2-])O | +134 | [1,3] hydrogen shift |
| C=C=COC=C.CSO | +140 |  |
| C=C1C[C-]([S+](C)O)CO1 | +36 |  |
| C=O.CS[C@]12CO[C@H]1C2 | +94 | loss of formaldehyde |

From C=CCO/C=C\CC(=O)O

| product | reaction energy (kJ/mol) | kind |
|---|---|---|
| C=CCC(C=O)CC(=O)O | -78 | [3,3] sigmatropic shift |
| C=C=C.O=CCCC(=O)O | +63 |  |
| C=CCO/C=C\C=C(O)O | +92 | [1,3] hydrogen shift |
| C=CCO[C@H]1C=C[C@H](O)O1 | +63 |  |